Lowest calculated barriers found (gas phase, no zero-point energy; products apart; closed-shell steps only; ±0.4 kcal/mol)

From CNC[SiH](C)F
- C[NH2+]C[Si-](C)F: Ea = 56.9 kcal/mol, ΔE = 49.1 kcal/mol
- CN[Si](C)(C)F: Ea = 73.6 kcal/mol, ΔE = -37.4 kcal/mol
- C.CN1C[SiH]1F: Ea = 78.8 kcal/mol, ΔE = 29.8 kcal/mol
- C[Si]1(F)CNC1.[H][H]: Ea = 81.2 kcal/mol, ΔE = 30.5 kcal/mol